Isomers by computed energy, kcal/mol (gas phase, no zero-point energy; best shapes found; from a machine-learned potential, ±0.6 kcal/mol)

| isomer | energy |
|---|---|
| CC(=O)CC1CCCC1=O | 0 |
| CC1=C[C@@H]2CCC[C@]2(O)O1 | 6 |
| C/C(O)=C/C1CCCC1=O | 8 |
| CC(=O)CC1=C(O)CCC1 | 9 |
| CC(=O)CC1CCC=C1O | 10 |
| CC1(O)CC2=C(CCC2)O1 | 14 |
| CC(=O)CCCCC=C=O | 25 |
| CCCC(=C=O)CC(C)=O | 25 |
| C=CC/C(O)=C/CC(C)=O | 27 |
| C=CC(CC(C)=O)C(=C)O | 29 |

| isomer | energy |
|---|---|
| C/C=C1/[C@@H](C)CO[C@]1(S)Br | 0 |
| C[C@@H]1CO[C@H](C)/C1=C(\S)Br | 1 |
| C/C=C(\C(=S)Br)C(C)CO | 7 |
| C/C=C1/[C@@H](C)COS[C@@H]1Br | 9 |
| CC[C@@]1(C(=S)Br)OC[C@@H]1C | 15 |

| isomer | energy |
|---|---|
| C=CC1(O)[SiH2]ON=C1C | 0 |
| C/C=C1/O[SiH]1/C(C)=N\O | 21 |
| C=CC(=O)[SiH2]/C(C)=N\O | 24 |
| C=C1[SiH2]C(=O)C(C)N1O | 25 |
| C=CC(=O)[SiH2]C(C)N=O | 41 |

| isomer | energy |
|---|---|
| CS(=O)(=O)[C@@H]1CC[C@@H](CCl)C1=O | 0 |
| CS(=O)(=O)C1=C(O)C(CCl)CC1 | 3 |
| CS(=O)(=O)C1CCC(CCl)=C1O | 7 |
| CS(=O)(=O)CCCC(=C=O)CCl | 24 |
| CS(=O)(=O)C(C=O)C/C=C/CCl | 26 |
| C=S(=O)(O)C1CCC(CCl)C1=O | 48 |
| C=CC(CCl)C(=O)C=S(C)(=O)O | 56 |
| C=S1(=O)OC2(O)C(CCl)CCC21 | 58 |